Isomers by computed energy, kcal/mol (electronic energies, gas phase; best shapes found; from a machine-learned potential)

| isomer | energy |
|---|---|
| N=C=C(Br)c1ccc[nH]1 | 0 |
| N=C=C(Br)n1cccc1 | 12 ± 1 |
| N=C=C(Br)C1=NC=CC1 | 14 ± 1 |
| N#C[C@]1(Br)[C@@H]2C=CCN21 | 15 ± 1 |
| N=C=C(Br)C1C=CC=N1 | 19 ± 1 |
| N=C=C(Br)C1C=CN=C1 | 22 ± 1 |
| Br[C@]1([C@H]2C=CC=N2)C=N1 | 30 ± 1 |
| BrC#CNC1C=CN=C1 | 48 ± 1 |

| isomer | energy |
|---|---|
| C/N=C/CC/C=C/N | 0 |
| C=CN(C)CCC=N | 6 ± 1 |
| C=CN(C)[C@H]1C[C@@H]1N | 16 ± 1 |

| isomer | energy |
|---|---|
| C[C@@H]1[C@@H]2CO[C@@]1(C)OC2 | 0 |
| C=C1OC[C@H](CO)[C@H]1C | 11 ± 1 |
| C=C=C(C)C(CO)CO | 36 ± 1 |
| C#CC(C)C(CO)CO | 39 ± 1 |

| isomer | energy |
|---|---|
| O=Cc1cc(O)no1 | 0 |
| O=Cc1cc(=O)[nH]o1 | 7 ± 1 |
| O=CC(=O)/C=C1\NO1 | 47 ± 1 |
| O=NC(=O)C=C=CO | 63 ± 2 |

| isomer | energy |
|---|---|
| FC1=C=CCC(F)O1 | 0 |
| FC#C[C@H]1C[C@H](F)O1 | 14 ± 1 |
| F[C]C1=CCC(F)O1 | 15 ± 1 |

| isomer | energy |
|---|---|
| N=CNCC=O | 0 |
| O=CNC1CN1 | 7 ± 1 |
| C/N=C/OC=N | 8 ± 1 |
| C=NCOC=N | 13 ± 1 |
| N=COC1CN1 | 24 ± 1 |
| [CH2-]/[NH+]=C/OC=N | 50 ± 1 |